Computed reactions, easiest found (electronic energies, gas phase; closed-shell steps only; machine-learned potential, ±0.02 eV)

C1=CC(Oc2ccccc2)CC1
* C1=C[C@H]2C(=CC1)O[C@H]1C=CC[C@@H]21, barrier 4.57 eV, energy change +0.64 eV